Computed reactions and their energies (electronic energies, gas phase; relative to separate molecules; ±3 kJ/mol)

Reactions of C=CN(C)C.N#CCCN

| product | reaction energy (kJ/mol) |
|---|---|
| CC(N=C=CCN)N(C)C | +33 |

Reactions of C=CN(C)C.CN(C)CC#N

| product | reaction energy (kJ/mol) |
|---|---|
| CC(N=C=CN(C)C)N(C)C | +41 |
| CN(C)C=C=NCCN(C)C | +63 |